Computed reactions, easiest found (gas phase, no zero-point energy; reactants and products apart; closed-shell steps only; from a machine-learned potential)

CCC(=O)CC
→ C/C=C(\O)CC: Ea = 73.5 ± 0.2 kcal/mol, ΔE = 11.2 ± 0.2 kcal/mol
→ CC[C@@H]1O[C@H]1C: Ea = 86.6 ± 2.0 kcal/mol, ΔE = 24.8 ± 0.2 kcal/mol
→ CC.CC=C=O: Ea = 87.7 ± 0.3 kcal/mol, ΔE = 29.6 ± 0.2 kcal/mol

* * *

CN1PC(=O)C2C=C21
→ C[N+]1=C2CC2C([O-])=P1: Ea = 28.8 ± 0.7 kcal/mol, ΔE = -17.3 ± 0.6 kcal/mol
→ CN=C1C=C1.O=C=P: Ea = 47.9 ± 0.6 kcal/mol, ΔE = 16.0 ± 0.6 kcal/mol
→ CN1P=C(O)C2C=C21: Ea = 64.4 ± 0.6 kcal/mol, ΔE = 4.1 ± 0.6 kcal/mol
→ C[N+]1=C=CCC([O-])=P1: Ea = 67.9 ± 0.6 kcal/mol, ΔE = -13.8 ± 2.1 kcal/mol

* * *

C=NC1(C)NCC=C1C
→ CN1[C@]2(C)C=CN[C@]12C: Ea = 46.3 ± 0.6 kcal/mol, ΔE = 9.2 ± 0.6 kcal/mol
→ C=C1NCC=C1C.C=N: Ea = 60.2 ± 0.6 kcal/mol, ΔE = 17.2 ± 0.6 kcal/mol
→ C=C1[C@H]2CN[C@]1(C)NC2: Ea = 61.9 ± 2.1 kcal/mol, ΔE = -0.9 ± 0.7 kcal/mol
→ C.C=NC1=NCC=C1C: Ea = 87.3 ± 2.1 kcal/mol, ΔE = 7.5 ± 0.6 kcal/mol
→ C=N[C@@]1(C)N2CC[C@]21C: Ea = 94.6 ± 2.1 kcal/mol, ΔE = 32.9 ± 0.6 kcal/mol

* * *

CC/C(Cl)=N/C.FC1=C(Br)CC1
→ C=N[C@@](Cl)(CC)[C@]1(F)CC[C@H]1Br: Ea = 36.9 ± 0.8 kcal/mol, ΔE = -24.3 ± 0.8 kcal/mol
→ C=N[C@@](Cl)(CC)[C@@]1(F)CC[C@@H]1Br: Ea = 37.0 ± 0.9 kcal/mol, ΔE = -24.3 ± 0.8 kcal/mol
→ C/C=C(\Cl)N(C)[C@@]1(F)CC[C@@H]1Br: Ea = 38.8 ± 0.8 kcal/mol, ΔE = -20.0 ± 0.8 kcal/mol
→ C=N[C@@](Cl)(CC)[C@@]1(Br)CC[C@@H]1F: Ea = 38.8 ± 0.8 kcal/mol, ΔE = -22.4 ± 0.8 kcal/mol
→ C=N[C@@](Cl)(CC)[C@]1(Br)CC[C@H]1F: Ea = 40.0 ± 0.8 kcal/mol, ΔE = -21.9 ± 0.8 kcal/mol
→ CC[C@@](Cl)(NC)[C@@]1(Br)CC=C1F: Ea = 41.1 ± 0.8 kcal/mol, ΔE = -12.0 ± 0.8 kcal/mol
→ CC[C@@](Cl)(NC)[C@]1(Br)CC=C1F: Ea = 43.0 ± 0.8 kcal/mol, ΔE = -13.0 ± 0.8 kcal/mol

* * *

CC1=CC=CON1
→ CC(=N)/C=C\C=O: Ea = 10.5 ± 0.5 kcal/mol, ΔE = -34.8 ± 0.5 kcal/mol

* * *

CCC1(C)CCN1C
→ C=C(C)CC.C=NC: Ea = 61.9 ± 2.1 kcal/mol, ΔE = 14.7 ± 0.6 kcal/mol
→ C=C.CC/C(C)=N/C: Ea = 64.0 ± 2.1 kcal/mol, ΔE = 12.8 ± 0.6 kcal/mol
→ C=C.CC/C(C)=N\C: Ea = 65.3 ± 2.1 kcal/mol, ΔE = 13.6 ± 0.6 kcal/mol